Calculated reactions (gas phase, electronic energies; relative to separate molecules)

product, barrier (kcal/mol)

# CN.FC(F)(F)OC1CS1
CNC(CS)OC(F)(F)F	41.1 ± 0.7
C=C(S)OC(F)(F)F.CN	54.7 ± 0.7

* * *

# C1CS1.CN
CNCCS	45.1 ± 0.3

* * *

# CN.CSC1CS1
CNC(CS)SC	38.8 ± 0.5
CNCC(S)SC	43.8 ± 0.5

* * *

# C=CCC1CS1.CN
CN[C@H](C)C[C@H]1CS1	49.4 ± 0.6
CNCCCC1CS1	51.3 ± 0.6
CN[C@H](C)C[C@@H]1CS1	53.0 ± 0.6